Lowest calculated barriers found (electronic energies, gas phase; reactants and products apart; closed-shell steps only; machine-learned potential, ±0.6 kcal/mol)

BO.COCC1CCC1
1. C.OBOCC1CCC1; barrier 55.3 kcal/mol, ΔE = -55.5 kcal/mol
2. BOCCC(C)COC; barrier 80.8 kcal/mol, ΔE = -18.2 kcal/mol
3. BOCC(CC)COC; barrier 86.2 kcal/mol, ΔE = -18.4 kcal/mol

BO.COCc1cccs1
1. COC[C@@H]1C=C[C@@H](BO)S1; barrier 41.3 kcal/mol, ΔE = -13.7 kcal/mol  (addition)
2. BOC1(COC)CC=CS1; barrier 56.6 kcal/mol, ΔE = 6.2 kcal/mol  (addition)

BO.COCSC
1. COBO.CSC; barrier 37.2 kcal/mol, ΔE = -47.6 kcal/mol
2. COC.CSBO; barrier 51.2 kcal/mol, ΔE = -25.5 kcal/mol
3. C.CSCOBO; barrier 54.9 kcal/mol, ΔE = -53.1 kcal/mol
4. COCS[BH2-][OH+]C; barrier 65.8 kcal/mol, ΔE = 6.2 kcal/mol
5. COC(BO)SC.[H][H]; barrier 68.2 kcal/mol, ΔE = 2.0 kcal/mol